O=CCc1cccs1 with 8 partners: lowest computed barriers found (gas phase, no zero-point energy; relative to separate molecules)

- nitrone → CN1COC(Cc2cccs2)O1 (barrier 18 ± 4 kJ/mol, reaction energy -90 ± 4 kJ/mol)
- ozone → O=C(Cc1cccs1)OOO (barrier 64 ± 9 kJ/mol, reaction energy -271 ± 3 kJ/mol)
- hydrogen bromide → OC(Br)Cc1cccs1 (barrier 75 ± 3 kJ/mol, reaction energy -60 ± 3 kJ/mol)
- furan → C1=C[C@@H]2O[C@H]1O[C@@H]2Cc1cccs1 (barrier 105 ± 4 kJ/mol, reaction energy 6 ± 4 kJ/mol)
- cyclopentadiene → O=CCC1=C[C@@H]2[C@H](S1)[C@H]1C=C[C@@H]2C1 (barrier 108 ± 4 kJ/mol, reaction energy -50 ± 4 kJ/mol)
- isoprene → C=C[C@@]1(C)C[C@@]2(CC=O)C=C[C@@H]1S2 (barrier 135 ± 4 kJ/mol, reaction energy -17 ± 4 kJ/mol)
- 1,3-butadiene → C=C[C@@H](C)[C@@H]1C=CS/C1=C\C=O (barrier 138 ± 4 kJ/mol, reaction energy -37 ± 4 kJ/mol)
- silane → [SiH3]OCCc1cccs1 (barrier 140 ± 3 kJ/mol, reaction energy -176 ± 3 kJ/mol)